Substituent effects on [R]CS(=O)(=O)Cl with acetaldehyde enolate (substitution at carbon), computed (electronic energies, gas phase; relative to the pair in contact; products in contact; lowest routes found; machine-learned potential, ±0.04 eV)

R = 2-oxopropyl: C=C[O-].CC(=O)CCS(=O)(=O)Cl → C=COCCC(C)=O.O=S([O-])Cl

barrier, reaction energy (eV)
phenoxy: 0.49, -1.84
cyclobutyl: 0.49, -1.78
methyl: 0.69, -1.43
oxiranyl: 0.73, -1.48
aminomethyl: 0.73, -1.34
2-oxopropyl: 0.73, -1.30